Calculated relative energies of isomers, kcal/mol (gas phase, no zero-point energy; best shapes found; machine-learned potential, ±0.6 kcal/mol)

CCC1(F)CCCC1  0
C/C=C(\F)CCCC  17
CC[C@@]1(F)CC[C@@H]1C  18

N#CCSSCC(=O)O  0
N#CCSSC=C(O)O  20
OC1(O)CSSC=C=N1  38